Easiest reactions found, calculated (electronic energies, gas phase; relative to separate molecules; products apart, ions in contact; closed-shell steps only; from a machine-learned potential)

product, barrier, reaction energy (eV)

CN(N)C1(N=S)CS1
CN(N)C1=NSSC1	0.37 ± 0.09	-1.95 ± 0.09  ([1,3] shift of a group)
CN=N.S/N=C1/CS1	0.87 ± 0.09	0.19 ± 0.09
CN=[NH2+].[S-]/N=C1/CS1	1.15 ± 0.09	0.99 ± 0.09  (dissociation)

* * *

Cn1[c-][n+](C)cc1C(F)F
CN1[C]C(C(F)F)N(C)[C]1	3.06 ± 0.03	2.03 ± 0.03  ([1,2] hydrogen shift)
C#CC(F)F.CN=C=NC	3.26 ± 0.03	2.11 ± 0.03  (retro-[3+2] cycloaddition)
C/N=C1\C(C(F)F)=CN1C	3.46 ± 0.03	0.93 ± 0.03  ([1,2] shift of a group)
C/N=C1\C=C(C(F)F)N1C	3.65 ± 0.03	0.96 ± 0.03  ([1,2] shift of a group)

* * *

NC(P)NCO
C=O.NC(N)P	1.81 ± 0.02	0.73 ± 0.02  (loss of formaldehyde)
N=CNCO.P	1.82 ± 0.02	0.16 ± 0.02
N/C=N/CO.P	1.84 ± 0.02	0.32 ± 0.02
NC=P.NCO	2.03 ± 0.02	0.39 ± 0.02
C=NC(N)P.O	2.41 ± 0.02	0.54 ± 0.02  (loss of water)

* * *

COC(C)(C)C(N)O
COC(C)(C)C=O.N	1.75 ± 0.02	0.56 ± 0.02  (loss of ammonia)
COC(C)(C)C=N.O	2.31 ± 0.02	0.66 ± 0.02  (loss of water)
C=C(C)C(N)O.CO	2.98 ± 0.02	0.90 ± 0.02  (loss of methanol)
CC(C)=C(N)O.CO	3.40 ± 0.02	0.71 ± 0.02  (loss of methanol)
COC(C)C.NC=O	3.63 ± 0.02	0.14 ± 0.02
COC(C)C.N=CO	4.46 ± 0.02	0.61 ± 0.02

* * *

CN1C=C(S)CC(C)(C)O1
C=C(S)/C=N/C.CC(C)=O	1.10 ± 0.03	-0.62 ± 0.03  (retro-[4+2] cycloaddition)
C=C(C)C/C(S)=C\N(C)O	2.72 ± 0.03	0.85 ± 0.03

* * *

CCC1(S)CO1.NC([SiH3])=C=S
CCC1(S/C(N)=C(/[SiH3])S)CO1	1.49 ± 0.03	-1.35 ± 0.03
CCC(S)(CC(N)=C=S)O[SiH3]	1.78 ± 0.04	-2.51 ± 0.03
CCC(C)(S)O[SiH2]C(N)=C=S	2.18 ± 0.04	-3.10 ± 0.03

* * *

C=C1C(=S)C1N.CNCCSC
CN[C@@H](CSC)CC1=C(S)[C@@H]1N	2.04 ± 0.04	-1.09 ± 0.04  (addition)

* * *

C=C=C(N)N.OC1=NCCN1
CC(=C(N)N)N1CCNC1=O	1.14 ± 0.03	-2.36 ± 0.03  (addition)
C#CC(N)(N)N1CCNC1O	1.91 ± 0.03	0.14 ± 0.03  (addition)
C=C(C(N)N)N1CCN=C1O	2.30 ± 0.03	-1.29 ± 0.03  (addition)